Calculated reaction path (electronic energies, gas phase; machine-learned potential, ±3 kJ/mol)

CS(=O)(=O)C(F)CC1CC1 → C=S(=O)(O)C(F)CC1CC1 ([1,3] hydrogen shift)

Start (Å)
C 0.417 0.102 0.779
C -0.560 -0.385 -0.264
F -0.586 -1.764 -0.308
C 1.826 -0.298 0.433
C 2.606 0.540 -0.540
C 2.959 0.552 0.923
S -2.225 0.185 0.132
C -3.222 -0.630 -1.073
O -2.228 1.596 -0.129
O -2.580 -0.316 1.425
H 0.115 -0.302 1.746
H 0.338 1.189 0.831
H -0.323 -0.016 -1.263
H 2.004 -1.364 0.400
H 2.121 1.418 -0.941
H 3.278 0.041 -1.220
H 2.706 1.436 1.490
H 3.869 0.060 1.229
H -3.123 -1.702 -0.941
H -2.911 -0.314 -2.065
H -4.242 -0.309 -0.875

Saddle point (Å), 265 kJ/mol above the start
C 0.368 0.073 0.715
C -0.478 -0.356 -0.460
F -0.558 -1.726 -0.535
C 1.798 -0.362 0.532
C 2.698 0.461 -0.345
C 2.892 0.459 1.147
S -2.165 0.278 -0.338
C -3.358 -0.491 -1.246
O -2.080 1.703 -0.455
O -2.661 -0.294 0.986
H -0.066 -0.344 1.624
H 0.313 1.161 0.787
H -0.093 0.024 -1.407
H 1.952 -1.431 0.512
H 2.280 1.353 -0.790
H 3.428 -0.051 -0.953
H 2.601 1.347 1.689
H 3.751 -0.057 1.547
H -3.099 -1.534 -1.410
H -3.670 0.054 -2.128
H -3.614 -0.548 0.294

Product (Å), 193 kJ/mol from the start
C 0.336 -0.004 0.713
C -0.469 -0.430 -0.492
F -0.525 -1.803 -0.579
C 1.792 -0.350 0.541
C 2.658 0.565 -0.278
C 2.825 0.502 1.217
S -2.176 0.191 -0.520
C -3.244 -0.439 -1.531
O -2.015 1.615 -0.559
O -2.537 -0.403 0.913
H -0.082 -0.481 1.599
H 0.222 1.075 0.828
H -0.048 -0.042 -1.422
H 2.008 -1.407 0.472
H 2.195 1.451 -0.689
H 3.428 0.127 -0.893
H 2.471 1.344 1.794
H 3.707 0.020 1.608
H -3.426 -1.498 -1.460
H -3.374 0.109 -2.449
H -3.505 -0.424 0.955

Bond lengths, start to saddle to product (Å; atoms in order): C8–H21 1.09, 1.56, 2.50; O10–H21 2.84, 1.20, 0.97


CC1=NNCC(C)C1 → CC(=N)CC(C)C=N

Start (Å)
C -0.546 2.674 0.766
C -0.131 1.435 0.040
N 0.157 1.543 -1.204
N 0.593 0.410 -1.878
C 0.096 -0.861 -1.380
C 0.528 -1.010 0.066
C 0.108 -2.346 0.653
C -0.070 0.159 0.842
H -1.515 2.532 1.250
H 0.172 2.917 1.552
H -0.612 3.509 0.074
H 0.399 0.555 -2.856
H -1.001 -0.919 -1.435
H 0.515 -1.652 -2.001
H 1.616 -0.927 0.085
H -0.979 -2.446 0.632
H 0.430 -2.436 1.690
H 0.534 -3.178 0.093
H -1.088 -0.089 1.162
H 0.494 0.346 1.760

Saddle point (Å), 269 kJ/mol above the start
C -1.336 2.221 1.135
C -0.653 1.272 0.174
N -0.911 1.325 -1.050
N 1.814 0.322 -1.668
C 0.965 -0.818 -1.426
C 0.648 -0.986 0.061
C -0.515 -1.953 0.234
C 0.393 0.344 0.773
H -1.923 1.653 1.855
H -0.577 2.780 1.684
H -1.980 2.913 0.602
H 1.728 0.562 -2.657
H 0.039 -0.761 -2.002
H 1.495 -1.716 -1.777
H 1.531 -1.411 0.544
H -1.427 -1.535 -0.196
H -0.700 -2.167 1.286
H -0.312 -2.899 -0.270
H 0.103 0.144 1.807
H 1.318 0.924 0.803

Product (Å), -4 kJ/mol from the start
C -1.372 2.099 1.211
C -0.774 1.142 0.223
N -1.272 1.085 -0.948
N 1.831 0.288 -1.703
C 1.389 -0.827 -1.280
C 0.732 -0.977 0.065
C -0.455 -1.939 0.007
C 0.408 0.351 0.746
H -1.788 1.555 2.062
H -0.605 2.768 1.604
H -2.155 2.682 0.736
H 2.276 0.178 -2.610
H -0.755 0.428 -1.527
H 1.494 -1.757 -1.848
H 1.498 -1.462 0.682
H -1.283 -1.525 -0.565
H -0.819 -2.149 1.012
H -0.165 -2.887 -0.448
H 0.234 0.158 1.807
H 1.282 1.004 0.688

Bond lengths, start to saddle to product (Å; atoms in order): N3–N4 1.39, 2.97, 3.29; C5–H13 1.10, 1.09, 2.50; N3–H13 2.73, 2.48, 1.02


S=CC1C=CC1 → C=C/C=C\C=S (ring opening)

Start (Å)
S -0.091 2.968 0.989
C 0.137 1.627 0.119
C -0.146 0.238 0.565
C 1.000 -0.738 0.339
C 0.343 -1.462 -0.576
C -0.913 -0.628 -0.502
H 0.541 1.700 -0.893
H -0.587 0.237 1.561
H 1.987 -0.789 0.776
H 0.604 -2.331 -1.163
H -1.793 -1.125 -0.097
H -1.190 -0.090 -1.409

Saddle point (Å), 116 kJ/mol above the start
S -0.445 2.933 0.695
C 0.128 1.508 0.142
C 0.141 0.275 0.896
C 0.900 -0.868 0.441
C 0.322 -1.240 -0.732
C -0.972 -0.623 -0.721
H 0.587 1.443 -0.843
H -0.150 0.391 1.938
H 1.732 -1.309 0.971
H 0.736 -1.823 -1.544
H -1.656 -0.883 0.074
H -1.438 -0.200 -1.606

Product (Å), -51 kJ/mol from the start
S -0.477 2.935 1.368
C -0.063 1.588 0.554
C 0.480 0.404 1.176
C 0.669 -0.781 0.552
C 0.258 -1.139 -0.804
C -0.905 -0.795 -1.371
H -0.172 1.561 -0.527
H 0.777 0.508 2.212
H 1.179 -1.559 1.109
H 0.937 -1.780 -1.353
H -1.647 -0.221 -0.833
H -1.148 -1.116 -2.373

Bond lengths, start to saddle to product (Å; atoms in order): C3–C6 1.57, 2.16, 3.14